Isomers by computed energy, kcal/mol (electronic energies, gas phase; best shapes found; machine-learned potential, ±0.6 kcal/mol)

isomer,energy
CC(=O)SCBr,0
CC(=S)OCBr,12
C[C@@]1(O)S[C@H]1Br,16
C=C(O)SCBr,20
[CH2-][S+](Br)C(C)=O,31

isomer,energy
CC(=O)CC(=O)SCNC(C)=O,0
C=C(O)CC(=O)SCNC(C)=O,9
CC(=O)CC(=O)SC/N=C(\C)O,15

isomer,energy
C[C@@]12C[C@@H](C[C@H]1F)C2=O,0
C=C(C)C(F)CC=C=O,12
C=CCC(F)C(C)=C=O,13

isomer,energy
CCSC(=O)CSC,0
CCSCC(=O)SC,0
CCSC(C=O)SC,14
CCS/C(O)=C/SC,15

isomer,energy
C=C1CCP=N1,0
C=PCCC#N,7
C=C=NP1CC1,21
C=C=N/P=C\C,21
C=C=N/P=C/C,22
C=C=NPC=C,28
C1#[N+][P-]CCC1,37
C#C/N=P/CC,37

isomer,energy
CSC/C=C/C=O,0
C=C(C=O)CSC,1
CSCC1=CC1O,40

isomer,energy
CO[C@@H](O)[C@@](C)(N)[SiH3],0
CO[C@H]([SiH3])[C@](C)(N)O,5
[CH2-][C@]([NH3+])([SiH3])[C@H](O)OC,65

isomer,energy
CC(=O)/C(CN)=N/O,0
C=C(O)/C(CN)=N/O,10
C/C(O)=C(/CN)N=O,20
C=C(O)C(CN)N=O,27
NCC1=C(O)CN1O,34
O[N-]C1=C(O)C[NH2+]C1,61

isomer,energy
C[C@@H](O)[C@@H](C)C(=S)Br,0
C/C(=C(/S)Br)C(C)O,6
C[C@@H]1[C@@H](C)O[C@]1(S)Br,8

isomer,energy
COP(=O)(OC)OCON=O,0
COP(=O)(OC)OC[N+](=O)[O-],2
COP(=O)(OC)O/C=[N+](\[O-])O,19
COP1(OC)(OCN=O)OO1,77